Easiest computed reactions found for CN(C)/C=C/CCl, by partner (gas phase, electronic energies; reactants and products apart; ±0.7 kcal/mol)

barrier and reaction energy in kcal/mol
performic acid → CN(C)[C@H]1O[C@@H]1CCl.O=CO   6.5   -47.9
hydrogen cyanide → C=NC(/C=C\Cl)N(C)C   42.0   4.1
hydrogen chloride → CN(C)C(Cl)CCCl   4.1   -19.8
phosphoric acid → CN(C)CC(CCl)OP(=O)(O)O   37.4   -16.2
1-methoxybutadiene → CO[C@H]1C=CC[C@H](N(C)C)[C@H]1CCl   30.2   -31.4
water → CN(C)C(O)CCCl   37.9   -12.5